Loss of ethylene, calculated (gas phase, electronic energies; products apart; closed-shell steps only)

barrier, reaction energy in kcal/mol
C/C=C(\C)C(O)(O)CC → C=C.CCC(C)=C(O)O: 62.9 ± 0.4, 28.6 ± 0.4
CCC(=C=O)[Si](C)(C)C → C=C.C[Si](C)(C)C#CO: 69.2 ± 0.6, 54.8 ± 0.6
CCCC=C=O → C=C.C=CC=O: 67.5 ± 0.2, 25.3 ± 0.2
CCNN=C=NC → C/N=C\N=N.C=C: 61.5 ± 0.5, 24.5 ± 0.5
CCC(=C=O)[Si](C)(C)C → C=C.C[Si](C)(C)C=C=O: 87.8 ± 0.6, 25.0 ± 0.6
CCOC(F)C(C)(C)N → C=C.CC(C)(N)C(O)F: 74.5 ± 0.6, 19.4 ± 0.6